Computed reactions and their energies (gas phase, electronic energies; products apart; machine-learned potential, ±0.6 kcal/mol)

Reactant: CN(C)/C(CBr)=C(/O)P
Product: Br.C=C(C(=O)P)N(C)C
Reaction energy: 6.9 kcal/mol

Reactant: CN(C)/C(CBr)=C(/O)P
Product: Br.C=C(C(O)=P)N(C)C
Reaction energy: 10.9 kcal/mol

Reactant: CN(C)/C(CBr)=C(/O)P
Product: CN(C)C(=C=P)CBr.O
Reaction energy: 18.1 kcal/mol

Reactant: CN(C)/C(CBr)=C(/O)P
Product: C[NH+](C)/C(=C\Br)[C-](O)P
Reaction energy: 46.2 kcal/mol

Reactant: CN(C)/C(CBr)=C(/O)P
Product: C.C/N=C(\CBr)C(O)=P
Reaction energy: 0.6 kcal/mol